Computed reactions, easiest found (electronic energies, gas phase; relative to the pair in contact; products in contact; closed-shell steps only; ±3 kJ/mol)

reactant: C#CC[SiH2]N.[Cl-]
product: N[SiH2]Cl.[CH-]=C=C
barrier: 100 kJ/mol
reaction energy: 95 kJ/mol

reactant: COCOC[S-].CS
product: COCOCSC.[SH-]
barrier: 257 kJ/mol
reaction energy: -12 kJ/mol

reactant: COCOC[S-].CS
product: C=O.COCSC.[SH-]
barrier: 277 kJ/mol
reaction energy: 19 kJ/mol

reactant: C=[N+]([O-])[O-].O=CC1CS1
product: O=CC(C[S-])C[N+](=O)[O-]
barrier: 33 kJ/mol
reaction energy: -113 kJ/mol

reactant: C=[N+]([O-])[O-].O=CC1CS1
product: O=[N+]([O-])CSC/C=C/[O-]
barrier: 42 kJ/mol
reaction energy: -51 kJ/mol

reactant: C=[N+]([O-])[O-].O=CC1CS1
product: O=CC([S-])CC[N+](=O)[O-]
barrier: 49 kJ/mol
reaction energy: -143 kJ/mol

reactant: C=[N+]([O-])[O-].O=CC1CS1
product: C=[N+]([O-])OCC([S-])C=O
barrier: 50 kJ/mol
reaction energy: -26 kJ/mol

reactant: C=[N+]([O-])[O-].O=CC1CS1
product: C=[N+]([O-])OC(C=O)C[S-]
barrier: 58 kJ/mol
reaction energy: 9 kJ/mol

reactant: C=N.CC(=[NH2+])[SiH3]
product: C/C=[NH+]/CN[SiH3]
barrier: 349 kJ/mol
reaction energy: -82 kJ/mol